Computed reactions, easiest found (gas phase, electronic energies; products apart, ions in contact; closed-shell steps only; machine-learned potential, ±0.6 kcal/mol)

Start: C[C@@H](N)C[C@](C)(N)Cl

| product | reaction energy (kcal/mol) | barrier (kcal/mol) | kind |
|---|---|---|---|
| CC(=[NH2+])CC(C)N.[Cl-] | +6 | 23 | dissociation |
| C/C(N)=C/C(C)[NH3+].[Cl-] | +4 | 68 | loss of chloride |
| C/C(N)=C\C(C)N.Cl | +23 | 77 | loss of hydrogen chloride |
| C=CCC(C)(N)Cl.N | +18 | 84 | loss of ammonia |
| CC(=N)Cl.CC(C)N | +20 | 108 |  |

Start: N#CC[C@@H]1CC[C@@H]1C#N

| product | reaction energy (kcal/mol) | barrier (kcal/mol) | kind |
|---|---|---|---|
| N#C/C=C\CCC=C=N | +21 | 56 |  |
| N#CC/C=C/CC=C=N | +24 | 88 |  |